Calculated reactions, lowest barriers found (gas phase, electronic energies; reactants and products apart; machine-learned potential)

reaction, barrier, reaction energy (kcal/mol)
CC(=O)OO.OO -> CC(O)(OO)OO | 38.2 ± 0.3 | -2.7 ± 0.3
N#CCCC(=O)OO.OO -> N#CCCC(O)(OO)OO | 37.9 ± 0.7 | -4.9 ± 0.7
N#CCCC(=O)OO.OO -> N=C(CCC(=O)OO)OO | 47.8 ± 0.7 | -15.3 ± 0.7
O=CCC(=O)OO.S -> O=CCC(=O)O.O=[SH2] | 21.6 ± 0.6 | -28.8 ± 0.6
O=CCC(=O)OO.S -> O=C(CC(O)S)OO | 36.4 ± 0.6 | -14.3 ± 0.6
O=CCC(=O)OO.S -> O=CCC(O)(S)OO | 42.7 ± 0.6 | +2.3 ± 0.6
O=CCC(=O)OO.S -> O=CCC(=O)S.OO | 44.0 ± 0.6 | +10.0 ± 0.6
BO.O=C(O)CC(=O)OO -> O=C(O)CC(OO)OBO | 16.1 ± 0.7 | -41.7 ± 0.7
N#CCC(=O)OO.NO -> N#CCC(=O)NO.OO | 32.3 ± 0.6 | -1.4 ± 0.6
N#CCC(=O)OO.NO -> N#CCC(=O)ON.OO | 40.9 ± 0.6 | +0.6 ± 0.6
N#CCC(=O)OO.NO -> N=C(CC(=O)OO)NO | 46.3 ± 0.7 | -16.9 ± 0.6
N#CCC(=O)OO.NO -> N=C(CC(=O)OO)ON | 49.9 ± 0.6 | -15.0 ± 0.6
O=C(CS)OO.c1c[nH]cn1 -> N=C/N=C\C=O.O=C(O)CS | 18.6 ± 0.8 | -29.6 ± 0.8
O=C(CS)OO.c1c[nH]cn1 -> O=C(CSC1N=CCN1)OO | 37.9 ± 0.8 | +7.1 ± 0.8
O=C(CS)OO.c1c[nH]cn1 -> O=C(O)CS.[O-][NH+]1C=CN=C1 | 38.8 ± 0.8 | +27.1 ± 0.8